Easiest reactions found, calculated (gas phase, no zero-point energy; reactants and products apart; closed-shell steps only)

Reactions of CO[C@H]1CC[C@]1(O)OC
→ CO.COC1CCC1=O: reaction energy 0.66 ± 0.02 eV, barrier 2.09 ± 0.02 eV
→ CCC(OC)C(=O)OC: reaction energy -1.09 ± 0.02 eV, barrier 2.95 ± 0.02 eV
→ C=C(O)OC.C=COC: reaction energy 0.86 ± 0.02 eV, barrier 3.24 ± 0.09 eV

---

Reactions of C=C=C(F)CS
→ C=CC1(F)CS1: reaction energy -0.76 ± 0.02 eV, barrier 1.43 ± 0.02 eV
→ C#CC(=C)F.S: reaction energy 0.79 ± 0.02 eV, barrier 2.62 ± 0.02 eV
→ CC1=C(F)CS1: reaction energy -0.82 ± 0.02 eV, barrier 2.83 ± 0.02 eV
→ FCC#CCS: reaction energy 0.04 ± 0.02 eV, barrier 2.95 ± 0.02 eV

---

Reactions of C=CC(F)C(=O)S
→ C=CC(F)C(O)=S: reaction energy 0.17 ± 0.02 eV, barrier 1.43 ± 0.02 eV
→ C/C=C\F.O=C=S: reaction energy -0.43 ± 0.02 eV, barrier 1.71 ± 0.02 eV
→ C/C=C/F.O=C=S: reaction energy -0.41 ± 0.02 eV, barrier 1.71 ± 0.02 eV
→ C=C/C(F)=C(\O)S: reaction energy 0.66 ± 0.02 eV, barrier 3.12 ± 0.02 eV
→ C=CC(F)(S)C=O: reaction energy 0.50 ± 0.02 eV, barrier 3.13 ± 0.02 eV

---

Reactions of C[C@H]1[C@H](CO)[C@]1(C)CO
→ C[C@@H](CCO)[C@@]1(C)CO1: reaction energy 0.13 ± 0.02 eV, barrier 3.12 ± 0.02 eV
→ CC[C@H](CO)[C@]1(C)CO1: reaction energy 0.21 ± 0.02 eV, barrier 3.22 ± 0.02 eV
→ C=C[C@](C)(CO)[C@@H](C)O: reaction energy -0.16 ± 0.02 eV, barrier 3.55 ± 0.02 eV

---

Reactions of C=C(C)C(/C=C\C)CC
→ C/C=C\C=C(C)C.C=C: reaction energy 0.91 ± 0.02 eV, barrier 2.44 ± 0.02 eV
→ C=C/C=C\C(=C)C.CC: reaction energy 0.81 ± 0.02 eV, barrier 3.46 ± 0.09 eV
→ C=C(C)/C(=C/CC)CC: reaction energy -0.15 ± 0.02 eV, barrier 3.79 ± 0.02 eV
→ CC[C@]1(C)C=C[C@@H](C)C1: reaction energy -0.75 ± 0.02 eV, barrier 4.58 ± 0.09 eV

---

Reactions of C=C1CC12NO2.CC/C=N/CC
→ C/C=N/[C@H](CC)[C@@]1(C)C[C@@]12NO2: reaction energy -1.77 ± 0.04 eV, barrier 1.21 ± 0.04 eV

---

Reactions of ClC1C=CNC1
→ Cl.c1cc[nH]c1: reaction energy -0.26 ± 0.02 eV, barrier 0.96 ± 0.02 eV
→ ClC1[CH-][NH+]=CC1: reaction energy 1.21 ± 0.02 eV, barrier 2.44 ± 0.02 eV

---

Reactions of C=C=C1OCP(C)/C(=C/C)O1
→ C=C[C@]12OCP(C)[C@@]1(C=C)O2: reaction energy -0.76 ± 0.03 eV, barrier 1.72 ± 0.04 eV
→ CC1CC#COCP(C)C1=O: reaction energy -0.15 ± 0.03 eV, barrier 2.26 ± 0.03 eV
→ C=CC12CP(CO1)/C(=C/C)O2: reaction energy -1.70 ± 0.03 eV, barrier 2.87 ± 0.03 eV
→ C.C=C=C1OCP=C(C=C)O1: reaction energy 0.92 ± 0.03 eV, barrier 4.02 ± 0.03 eV

---

Reactions of CC#C/C(=C\O)CN
→ CC=C=C(C=O)CN: reaction energy -0.17 ± 0.02 eV, barrier 1.77 ± 0.03 eV
→ CC#C/C(=C\N)CO: reaction energy -0.02 ± 0.02 eV, barrier 3.02 ± 0.02 eV
→ C=C/C=C(/C=O)CN: reaction energy -0.71 ± 0.02 eV, barrier 3.48 ± 0.02 eV

---

Reactions of C=C=NNCC(=O)F
→ CC#N.N=CC(=O)F: reaction energy -1.35 ± 0.02 eV, barrier 1.28 ± 0.03 eV
→ C=C/N=[NH+]\C=C(/[O-])F: reaction energy -0.13 ± 0.02 eV, barrier 1.51 ± 0.03 eV
→ C=N.N#CCC(=O)F: reaction energy -1.02 ± 0.02 eV, barrier 2.00 ± 0.02 eV
→ C=C=N.N=CC(=O)F: reaction energy -0.14 ± 0.02 eV, barrier 2.68 ± 0.02 eV
→ C=C=NNC=C=O.F: reaction energy 1.57 ± 0.02 eV, barrier 2.77 ± 0.02 eV

---

Reactions of C=C[C@H]1C(=O)[C@@H]1O
→ C=C/C=C(/O)C=O: reaction energy -1.57 ± 0.01 eV, barrier 0.18 ± 0.01 eV

---

Reactions of N=CCC(=O)CCl
→ C#N.C=C(O)CCl: reaction energy 0.78 ± 0.02 eV, barrier 1.73 ± 0.02 eV
→ N=CC/C(O)=C\Cl: reaction energy 0.33 ± 0.02 eV, barrier 3.02 ± 0.09 eV
→ OC1(CCl)CC=N1: reaction energy 0.71 ± 0.02 eV, barrier 3.46 ± 0.02 eV
→ N/C=C/C(=O)CCl: reaction energy -0.25 ± 0.02 eV, barrier 3.75 ± 0.02 eV